Easiest reactions found, calculated (electronic energies, gas phase; products apart)

C=C(CN)N=C1CC1

| product | barrier (kcal/mol) | reaction energy (kcal/mol) | kind |
|---|---|---|---|
| NCC1=NC2(CC2)C1 | 36.1 ± 0.6 | -8.5 ± 0.6 | ring closure (ring of 4) |
| C=C1CCC(CN)=N1 | 37.5 ± 0.6 | -43.9 ± 0.6 | [1,5] shift of a group |
| C/C(CN)=N\C1=CC1 | 49.3 ± 0.6 | +10.3 ± 0.6 | [1,5] hydrogen shift |
| C=C=NC1CC1.C=N | 56.4 ± 0.6 | +18.9 ± 0.6 |  |
| C/C(CN)=N/C1=CC1 | 70.6 ± 0.6 | +12.1 ± 0.6 | [1,5] hydrogen shift |

CC1=C2CN2SCO1

| product | barrier (kcal/mol) | reaction energy (kcal/mol) | kind |
|---|---|---|---|
| C=S.CC(=O)C1=NC1 | 29.8 ± 0.6 | +8.7 ± 0.6 | retro-[4+2] cycloaddition |
| C/C(OC=S)=C1\CN1 | 52.2 ± 2.1 | -7.7 ± 0.6 |  |

CSC(=C=C(O)P)C(C)=O

| product | barrier (kcal/mol) | reaction energy (kcal/mol) | kind |
|---|---|---|---|
| CS/C(=C/C(O)=P)C(C)=O | 32.3 ± 0.7 | -21.6 ± 0.7 | [1,3] hydrogen shift |
| CSC1=C(C(=O)P)C1(C)O | 34.9 ± 0.7 | +12.2 ± 0.7 |  |
| CC(=O)C#CC(O)=P.CS | 48.0 ± 0.8 | +22.5 ± 0.7 | loss of methanethiol |
| C=S.CC(=O)C#CC(O)P | 51.8 ± 0.7 | +36.1 ± 0.7 |  |
| CC=O.CSC#CC(O)=P | 65.0 ± 0.7 | +26.0 ± 0.7 | loss of acetaldehyde |